Addition: 10 computed examples (electronic energies, gas phase; relative to separate molecules; closed-shell steps only; from a machine-learned potential, ±0.8 kcal/mol)

reaction energy in kcal/mol
CCC(C)Cl.O=C1C=CN=N1 → CCC(Cl)CN1N=CCC1=O: -43.3
C=C=CC(=N)Cl.CC[C@@H]1N[C@H]1C → C[C@@H]1N[C@H]1[C@@H](C)C/C=C\C(=N)Cl: -32.9
CCC(O)CP.N/C=C\CF → CC[C@@H](O)CP[C@H](N)CCF: -20.4
CN1C=CNC1.S[C@@]12C=C[C@@H]1C2 → CN1CN=C[C@@H]1[C@H]1C[C@@]2(S)C[C@@H]12: -47.0
C/C=C\C(N)=O.FC[C@@H]1[C@H]2CN12 → C[C@@H](/C=C(/N)O)[C@@]1(CF)[C@H]2CN21: 3.9
C=NBC(C)=O.C=c1nnoc1=C → C=NB(Cc1onnc1C)C(C)=O: -53.1
O=C=C1SC1F.S[C@@H](Br)[C@H]1CO1 → O=C(S[C@@H](Br)[C@H]1CO1)[C@@H]1S[C@@H]1F: -45.9
N=C(F)C=O.NC(N)OCS → N=C(F)C(O)SCOC(N)N: -16.9
ON1C=COC1.S=C1CNS1 → ON1COCC1SC1=CNS1: -12.3
COC1CC1=O.[SiH3]CC(=S)Cl → CO[C@@H]1C=C1OS[C@@H](Cl)C[SiH3]: 15.2